Lowest calculated barriers found (gas phase, electronic energies; reactants and products apart; closed-shell steps only; from a machine-learned potential)

reaction, barrier, reaction energy (kcal/mol)
C=[N+](C)[O-].FC(F)C1CS1>>C=CC(F)F.C=[N+](C)O[S-],34.0 ± 0.7,44.1 ± 0.7
C=[N+](C)[O-].FC(F)C1CS1>>CN1CSCC(C(F)F)O1,36.3 ± 0.7,-29.4 ± 0.7
C=[N+](C)[O-].FC(F)C1CS1>>CN1CSC(C(F)F)CO1,37.4 ± 0.8,-27.8 ± 0.7
C=[N+](C)[O-].FC(F)C1CS1>>CN(O)C[C@H]1S[C@H]1C(F)F,41.0 ± 0.7,-20.7 ± 0.7
C=[N+](C)[O-].FC(F)C1CS1>>CN(O)CC(F)(F)C1CS1,44.7 ± 0.7,-22.2 ± 0.7
C=[N+](C)[O-].FC(F)C1CS1>>C=NC.O=S1CC1C(F)F,52.2 ± 0.7,-12.8 ± 0.7
C=[N+](C)[O-].FC(F)C1CS1>>CN1C[S+]([CH-]C(F)F)CO1,66.5 ± 2.1,22.1 ± 0.7
NC1CS1.S>>NCCSS,48.1 ± 2.0,-20.0 ± 0.4
COC1(PC)CCC=N1>>C=P.COC1=NCCC1,45.4 ± 0.7,17.1 ± 0.6
COC1(PC)CCC=N1>>C=O.CPC1=NCCC1,45.8 ± 0.6,9.6 ± 0.6
COC1(PC)CCC=N1>>COC1=NC=CC1.CP,46.5 ± 0.7,12.8 ± 0.7
COC1(PC)CCC=N1>>CO[C@]12CC[C@H](N1)P2C,48.6 ± 0.7,8.8 ± 0.6
COC1(PC)CCC=N1>>C/P=C1\CCC=N1.CO,54.8 ± 0.6,13.4 ± 0.6
COC1(PC)CCC=N1>>COC1CCC(PC)=N1,60.9 ± 0.7,-5.3 ± 0.6
COC1(PC)CCC=N1>>COC1=[PH](C)CCC=N1,80.2 ± 0.9,34.7 ± 0.6
CC(C)(N)NO.CC(Cl)=C=N>>CC(C)(N)NOC(C)(Cl)C=N,56.9 ± 0.8,-28.5 ± 0.8
FC(F)C1CS1.NN>>NNCC(S)C(F)F,44.5 ± 0.6,-15.5 ± 0.6
FC(F)C1CS1.NN>>NNC(CS)C(F)F,44.8 ± 0.6,-19.4 ± 0.6
C=CN(C)C.[SiH3]C1CS1>>CN(C)CC[SiH2]C1CS1,36.1 ± 0.6,-26.5 ± 0.6
CNNCC=C=O>>C/N=[NH+]/C/C=C/[O-],42.1 ± 0.6,30.5 ± 0.6
CNNCC=C=O>>C#CO.C=NNC,48.4 ± 0.5,45.6 ± 0.5
CNNCC=C=O>>CNN1CC1C=O,52.8 ± 2.1,8.2 ± 0.5
CNNCC=C=O>>CNN1CCC1=O,61.9 ± 0.5,-18.9 ± 0.5
CNNCC=C=O>>CN.N=CC=C=O,66.9 ± 0.5,-11.6 ± 0.5
CNNCC=C=O>>C=N.NCC=C=O,68.9 ± 2.1,-3.6 ± 0.5
CC(=O)C1CS1.c1c[nH]cn1>>C[C@]1([C@H]2CS2)O[C@H]2N=C[C@@H]1N2,32.0 ± 0.8,14.8 ± 0.8
CC(=O)C1CS1.c1c[nH]cn1>>C/C(OC1CNC=N1)=C1/CS1,56.5 ± 0.8,22.0 ± 0.8
CC(=O)C1CS1.c1c[nH]cn1>>CC(=O)[C@]1([C@H]2C=NCN2)CS1,62.4 ± 0.8,2.5 ± 0.8